Lowest calculated barriers found (gas phase, electronic energies; reactants and products apart; closed-shell steps only; from a machine-learned potential)

{"reactant": "CC[C@@](C)(F)[C@H](N)OC", "reactions_kcal_mol": [{"product": "CCC(C)(F)[C]N.CO", "barrier": 57, "reaction_energy": 47, "error": 1, "type": "loss of methanol"}, {"product": "C/C=C(/C)C(N)OC.F", "barrier": 59, "reaction_energy": 16, "error": 1, "type": "loss of hydrogen fluoride"}, {"product": "CCC(C)(F)C=N.CO", "barrier": 60, "reaction_energy": 17, "error": 1, "type": "loss of methanol"}, {"product": "C.CCC(C)(F)C(N)=O", "barrier": 105, "reaction_energy": -21, "error": 2, "type": "loss of methane"}]}

* * *

{"reactant": "C=CCOPO.O=CCC[SiH3]", "reactions_kcal_mol": [{"product": "OPO/C=C\\CC(O)CC[SiH3]", "barrier": 35, "reaction_energy": -20, "error": 1, "type": "addition"}, {"product": "OPOCCCO/C=C\\C[SiH3]", "barrier": 42, "reaction_energy": -11, "error": 1, "type": "addition"}, {"product": "O=CC(CCC[SiH3])COPO", "barrier": 69, "reaction_energy": -22, "error": 1}]}